Loss of carbon dioxide, calculated reaction energy and barrier (gas phase, electronic energies; products apart; closed-shell steps only; from a machine-learned potential, ±0.6 kcal/mol)

(reaction energy, barrier; kcal/mol)
O=C(O)CCOB(O)O → CCOB(O)O.O=C=O: -6.3, 75.6
O=C(O)COB(O)O → COB(O)O.O=C=O: -7.8, 82.0
O=C(O)C[C@@H]1C[C@H]2CCC[C@@H]1C2 → C[C@@H]1C[C@H]2CCC[C@@H]1C2.O=C=O: -4.0, 75.9
CCC(C)(C=N)OC=O → CC/C(C)=C\N.O=C=O: -16.5, 58.4